Easiest reactions found, calculated (electronic energies, gas phase; reactants and products apart; closed-shell steps only)

**F[C@@H](Cl)[C@H]1C=N1.O=C1ONCS1**

| product | barrier (eV) | reaction energy (eV) |
|---|---|---|
| O[C@@]1(N2C=C2[C@@H](F)Cl)ONCS1 | 2.23 ± 0.04 | 1.41 ± 0.04 |
| F[C@@H](Cl)C1=N[C@H]1O[C@H]1ONCS1 | 2.29 ± 0.04 | 0.40 ± 0.04 |
| O[C@@]1([C@@H]2N=C2[C@@H](F)Cl)ONCS1 | 2.59 ± 0.04 | -0.08 ± 0.04 |

**CCC(O)(O)C#CCO**

| product | barrier (eV) | reaction energy (eV) |
|---|---|---|
| CCC(=O)C#CCO.O | 1.92 ± 0.02 | 0.27 ± 0.02 |
| C#CCO.CCC(=O)O | 2.70 ± 0.02 | -0.13 ± 0.02 |
| CCC(O)=C=C=CO.O | 2.91 ± 0.02 | 0.83 ± 0.02 |
| OCC1=CC(O)(O)CC1 | 3.17 ± 0.02 | -1.43 ± 0.02 |
| CC.O=C(O)C#CCO | 3.62 ± 0.02 | 0.02 ± 0.02 |

**C[C@H]1O[C@](Br)(C#CC#N)O1**

| product | barrier (eV) | reaction energy (eV) |
|---|---|---|
| CC=O.N#CC#CC(=O)Br | 1.57 ± 0.03 | -0.24 ± 0.03 |